Calculated start, saddle point and product (gas phase, electronic energies; machine-learned potential, ±0.7 kcal/mol)

ClC[C@@H]1O[C@H]1c1cccs1 → O=C(CCl)Cc1cccs1

Reactant (Å):
C 1.17 -1.06 -0.53
O 0.03 -1.18 -1.38
C 0.36 0.12 -0.90
C 2.49 -1.30 -1.17
Cl 2.83 -3.05 -1.29
C -0.60 0.71 0.05
C -1.62 0.08 0.70
C -2.34 0.96 1.56
C -1.84 2.23 1.54
S -0.51 2.38 0.47
H 1.03 -1.47 0.46
H 0.77 0.79 -1.65
H 3.29 -0.86 -0.58
H 2.51 -0.90 -2.18
H -1.85 -0.96 0.55
H -3.18 0.66 2.16
H -2.19 3.10 2.08

Transition state (Å), 52.0 kcal/mol above it:
C 0.40 -0.92 -1.76
O 0.46 -1.18 -3.04
C 0.03 0.45 -1.31
C 1.44 -1.63 -0.89
Cl 1.21 -3.39 -0.90
C -0.36 0.86 -0.02
C -0.44 0.18 1.20
C -0.85 1.01 2.26
C -1.10 2.30 1.87
S -0.85 2.51 0.20
H -0.64 -1.30 -1.50
H -0.14 1.15 -2.12
H 1.43 -1.30 0.15
H 2.42 -1.43 -1.32
H -0.24 -0.87 1.31
H -0.97 0.67 3.28
H -1.42 3.13 2.48

Product (Å), at -23.8 kcal/mol:
C 0.88 -0.28 -1.83
O 1.27 0.25 -2.85
C -0.58 -0.25 -1.41
C 1.87 -0.96 -0.91
Cl 1.36 -2.63 -0.52
C -0.74 0.37 -0.05
C -1.01 -0.26 1.13
C -1.02 0.64 2.24
C -0.75 1.92 1.87
S -0.48 2.05 0.18
H -0.96 -1.27 -1.37
H -1.13 0.30 -2.17
H 1.93 -0.42 0.03
H 2.84 -1.01 -1.40
H -1.19 -1.32 1.20
H -1.23 0.34 3.26
H -0.70 2.80 2.49

Changing bonds at start, saddle and product (Å; atoms numbered as listed): C1-H11 1.08, 1.14, 2.14; O2-C3 1.43, 2.41, 2.39; C3-H11 2.19, 1.89, 1.09


CC1=CC(O)CCN1C → CC1=CC=CCN1C.O (loss of water)

Reactant (Å):
C 0.99 -2.09 0.50
C 0.44 -0.77 0.04
C 0.73 -0.29 -1.19
C 0.14 0.96 -1.76
O -0.23 0.78 -3.12
C -1.05 1.39 -0.91
C -0.71 1.27 0.56
N -0.43 -0.11 0.92
C -0.20 -0.28 2.34
H 1.65 -1.98 1.35
H 1.55 -2.55 -0.31
H 0.18 -2.76 0.79
H 1.38 -0.87 -1.83
H 0.88 1.76 -1.79
H -0.75 -0.03 -3.17
H -1.34 2.41 -1.15
H -1.89 0.73 -1.13
H 0.16 1.90 0.80
H -1.54 1.61 1.18
H -1.01 0.20 2.88
H -0.19 -1.33 2.61
H 0.75 0.18 2.67

Transition state (Å), 59.0 kcal/mol above it:
C -1.39 1.70 -0.79
C -0.26 0.90 -0.24
C 0.24 1.20 1.05
C 0.90 0.22 1.73
O -0.99 -1.37 2.12
C 1.30 -1.01 1.06
C 1.42 -0.80 -0.42
N 0.23 -0.11 -0.93
C -0.29 -0.55 -2.21
H -1.55 2.58 -0.17
H -2.30 1.11 -0.76
H -1.21 2.02 -1.82
H -0.16 2.06 1.55
H 1.06 0.32 2.80
H -1.68 -1.82 2.61
H 2.19 -1.48 1.48
H 0.37 -1.64 1.35
H 1.51 -1.74 -0.96
H 2.29 -0.18 -0.69
H 0.41 -0.29 -3.00
H -0.40 -1.64 -2.18
H -1.26 -0.11 -2.41

Product (Å), at +3.8 kcal/mol:
C -1.23 1.74 -0.43
C -0.11 0.89 0.08
C 0.58 1.21 1.21
C 1.50 0.25 1.78
O -2.20 -1.74 0.57
C 1.91 -0.79 1.05
C 1.48 -0.86 -0.39
N 0.12 -0.34 -0.53
C -0.38 -0.54 -1.88
H -1.30 2.64 0.17
H -2.18 1.20 -0.37
H -1.08 2.03 -1.47
H 0.34 2.13 1.72
H 1.82 0.37 2.80
H -2.22 -1.92 1.51
H 2.58 -1.54 1.43
H -1.33 -1.36 0.41
H 1.49 -1.88 -0.76
H 2.17 -0.27 -1.03
H 0.19 0.02 -2.62
H -0.31 -1.60 -2.12
H -1.43 -0.26 -1.95

Bond lengths, start to saddle to product (Å; atoms in order): C4-O5 1.43, 2.50, 4.38; C6-H17 1.09, 1.16, 3.35; O5-H17 2.59, 1.58, 0.97